Calculated start, saddle point and product (gas phase, electronic energies; from a machine-learned potential, ±3 kJ/mol)

COC(=O)C(C=[N+](C)C)CN → C/N=C/C(C[NH2+]C)C(=O)OC ([1,5] shift of a group)

Start (Å)
C -0.24 0.48 -0.01
C 0.66 -0.67 0.28
N 0.44 -1.90 0.03
C -0.78 -2.45 -0.56
C 1.47 -2.91 0.31
C -0.01 1.55 1.05
O 1.01 1.65 1.67
O -1.06 2.35 1.13
C -0.92 3.44 2.07
H -1.29 0.20 -0.04
H 1.61 -0.42 0.72
H -1.16 -3.22 0.11
H -1.52 -1.67 -0.70
H -0.53 -2.89 -1.52
H 2.34 -2.43 0.75
H 1.73 -3.40 -0.62
H 1.06 -3.64 1.00
H -1.86 3.97 2.02
H -0.09 4.08 1.77
H -0.74 3.04 3.06
C 0.17 1.05 -1.40
N -0.07 0.06 -2.43
H -0.38 1.99 -1.53
H 1.23 1.30 -1.37
H 0.55 0.20 -3.21
H -1.01 0.14 -2.80

Saddle point (Å), 283 kJ/mol above the start
C -0.23 0.28 0.12
C 0.56 -0.87 0.78
N 0.59 -2.09 0.43
C -0.38 -1.96 -1.37
C 1.29 -3.08 1.22
C 0.20 1.56 0.84
O 1.26 1.71 1.37
O -0.76 2.48 0.76
C -0.43 3.75 1.39
H -1.29 0.13 0.38
H 1.09 -0.56 1.69
H -0.59 -2.89 -1.89
H -1.13 -1.62 -0.70
H 0.56 -1.51 -1.58
H 1.77 -2.64 2.09
H 2.04 -3.56 0.59
H 0.58 -3.84 1.54
H -1.31 4.37 1.24
H 0.43 4.18 0.90
H -0.23 3.59 2.44
C -0.17 0.62 -1.40
N -0.97 -0.24 -2.31
H -0.50 1.65 -1.50
H 0.87 0.57 -1.74
H -0.71 -0.08 -3.27
H -1.96 -0.05 -2.22

Product (Å), +41 kJ/mol from the start
C -0.18 0.26 0.37
C 0.71 -0.78 1.01
N 1.27 -1.67 0.30
C -1.29 -1.99 -1.45
C 2.12 -2.63 0.99
C 0.18 1.65 0.91
O 1.03 1.84 1.72
O -0.61 2.58 0.37
C -0.37 3.92 0.86
H -1.21 0.10 0.69
H 0.83 -0.70 2.09
H -2.11 -2.44 -2.00
H -1.45 -2.10 -0.38
H -0.34 -2.43 -1.72
H 2.16 -2.46 2.07
H 3.12 -2.56 0.57
H 1.75 -3.63 0.79
H -1.08 4.55 0.34
H 0.65 4.21 0.63
H -0.52 3.95 1.93
C -0.12 0.25 -1.16
N -1.25 -0.53 -1.78
H -0.21 1.26 -1.56
H 0.80 -0.22 -1.49
H -1.18 -0.43 -2.79
H -2.13 -0.10 -1.51

Changing bonds at start, saddle and product (Å; atoms numbered as listed): N3–C4 1.46, 2.05, 3.12; C4–N22 3.21, 2.04, 1.49